Loss of hydrogen chloride, calculated reaction energy and barrier (gas phase, electronic energies; products apart; closed-shell steps only; ±0.6 kcal/mol)

reaction energy, barrier in kcal/mol
CCC#CC(Cl)NO → CCC#C/C=N/O.Cl: +3.3, 32.7
OC1(Cl)CCC1 → Cl.O=C1CCC1: +7.9, 33.6
OC=C=C(N=C(Cl)Cl)NO → Cl.OC=C=C1N=C(Cl)ON1: -3.3, 38.8
C=C(O)C(C)(Cl)CC → C=C(O)C(=C)CC.Cl: +17.5, 42.5
OC1(Cl)CCC1 → Cl.OC1=CCC1: +22.4, 43.0
C=C(SN)N1CC1(C)Cl → C=C1CN1C(=C)SN.Cl: +29.6, 46.7
CC[C@@]1(C)OCNC[C@@H]1Cl → CCC1(C)C=CNCO1.Cl: +17.0, 64.9
C=C(Cl)C#CC(N)O → C=C=C=C=C(N)O.Cl: +26.6, 66.0
CCC([SiH3])(Cl)C=O → CCC([SiH3])=C=O.Cl: +9.2, 67.9
CC[C@@]1(C)OCNC[C@@H]1Cl → CCC1(C)CCN=CO1.Cl: +4.5, 80.3